Calculated reactions, lowest barriers found (gas phase, electronic energies; reactants and products apart; closed-shell steps only)

C=NCc1ccncc1.c1c[nH]cn1
- C1=NCC(C/N=C/c2ccncc2)N1: ΔE -47 ± 4 kJ/mol; Ea = 158 ± 4 kJ/mol
- C=N/C=C1/C=CN=C[C@@H]1[C@H]1CN=CN1: ΔE +77 ± 4 kJ/mol; Ea = 191 ± 4 kJ/mol

C/N=C/C(=O)OC.NO
- C/N=C/C(O)(OC)ON: ΔE -13 ± 3 kJ/mol; Ea = 171 ± 3 kJ/mol
- C/N=C/C(=O)ON.CO: ΔE +12 ± 3 kJ/mol; Ea = 175 ± 3 kJ/mol
- C/N=C/C(O)(NO)OC: ΔE -10 ± 3 kJ/mol; Ea = 188 ± 3 kJ/mol
- COC(=O)CN(C)NO: ΔE -10 ± 3 kJ/mol; Ea = 227 ± 9 kJ/mol

CC1(C)C=C([S-])C=[O+]1
- CC(C)=CC(=S)C=O: ΔE -76 ± 9 kJ/mol; Ea = 56 ± 9 kJ/mol

C/N=C/c1ccncc1.C=P
- C/N=C/C1=C[C@@H]2CP[C@H]1C=N2: ΔE -71 ± 3 kJ/mol; Ea = 55 ± 3 kJ/mol
- C=NC(PC)c1ccncc1: ΔE -100 ± 3 kJ/mol; Ea = 84 ± 3 kJ/mol
- C=NC(CP)c1ccncc1: ΔE -86 ± 3 kJ/mol; Ea = 89 ± 3 kJ/mol

C=NCS.c1c[nH]cn1
- SCNCC1C=NC=N1: ΔE -24 ± 3 kJ/mol; Ea = 87 ± 3 kJ/mol
- SCN1C[C@@H]2C=N[C@H]1N2: ΔE +5 ± 3 kJ/mol; Ea = 110 ± 3 kJ/mol
- C=NCSC1N=CCN1: ΔE +17 ± 3 kJ/mol; Ea = 150 ± 3 kJ/mol
- C=NCSC1C=NCN1: ΔE +18 ± 3 kJ/mol; Ea = 150 ± 3 kJ/mol

C=NCCN.C=P
- CPC/N=C\CN: ΔE -116 ± 2 kJ/mol; Ea = 70 ± 2 kJ/mol
- C=NCCNPC: ΔE -134 ± 2 kJ/mol; Ea = 115 ± 2 kJ/mol
- NCCN1CCP1: ΔE -126 ± 2 kJ/mol; Ea = 131 ± 2 kJ/mol
- C=PN(C)CCN: ΔE -133 ± 2 kJ/mol; Ea = 176 ± 2 kJ/mol

N#CC1C=COC=C1
- C1=CC2(C=CO1)C=N2: ΔE +153 ± 2 kJ/mol; Ea = 282 ± 2 kJ/mol
- N#C[C-]1C=C[OH+]C=C1: ΔE +255 ± 2 kJ/mol; Ea = 285 ± 2 kJ/mol
- C#C.N#C/C=C/C=O: ΔE +190 ± 3 kJ/mol; Ea = 299 ± 3 kJ/mol
- N#CC1C=CO[C]C1: ΔE +220 ± 2 kJ/mol; Ea = 303 ± 2 kJ/mol
- N#CC1=C[C@@H]2O[C@@H]2C1: ΔE +36 ± 2 kJ/mol; Ea = 311 ± 9 kJ/mol
- C1=CC2=NC2C=CO1: ΔE +196 ± 2 kJ/mol; Ea = 366 ± 9 kJ/mol

COP(=O)(CCCC[N+](=O)[O-])OC
- C=CCCP(=O)(OC)OC.O=NO: ΔE +83 ± 4 kJ/mol; Ea = 220 ± 4 kJ/mol
- C=[N+]([O-])OCCCP(=O)(OC)OC: ΔE +98 ± 4 kJ/mol; Ea = 419 ± 4 kJ/mol

N/C=N\Cc1ccccc1
- N=CN1CC12C=CC=CC2: ΔE +196 ± 3 kJ/mol; Ea = 250 ± 3 kJ/mol
- C=NC=N.c1ccccc1: ΔE +117 ± 3 kJ/mol; Ea = 253 ± 3 kJ/mol

C=NCOc1ccccc1.C=P
- C=NCO[C@]12C=C[C@H](C=C1)PC2: ΔE -17 ± 4 kJ/mol; Ea = 78 ± 4 kJ/mol
- C=NCOC1=C[C@@H]2C=C[C@H]1PC2: ΔE -31 ± 4 kJ/mol; Ea = 102 ± 4 kJ/mol
- C=NCOC1=CC(P=C)CC=C1: ΔE +27 ± 4 kJ/mol; Ea = 188 ± 4 kJ/mol
- C=NCOC1(P=C)C=CC=CC1: ΔE +52 ± 4 kJ/mol; Ea = 209 ± 4 kJ/mol

C/N=C/OC(C)=O.CP(C)C
- C/N=C/OC(C)(O)CP(C)C: ΔE -26 ± 3 kJ/mol; Ea = 336 ± 3 kJ/mol

C/N=C\C(=O)O.CN=[N+]=[N-]
- CN1N=NN(C)C1C(=O)O: ΔE -68 ± 3 kJ/mol; Ea = 81 ± 3 kJ/mol
- CN1N=NC(C(=O)O)N1C: ΔE -29 ± 3 kJ/mol; Ea = 98 ± 3 kJ/mol
- C/N=C\C1(O)ON=NN1C: ΔE +62 ± 3 kJ/mol; Ea = 126 ± 3 kJ/mol
- C[NH+](/C=C(\[O-])O)CN=[N+]=[N-]: ΔE +55 ± 3 kJ/mol; Ea = 169 ± 9 kJ/mol
- C=NC(C(=O)O)/[N+]([NH-])=N/C: ΔE +20 ± 3 kJ/mol; Ea = 197 ± 3 kJ/mol